Calculated reactions (electronic energies, gas phase; closed-shell steps only; from a machine-learned potential)

COCC(=O)N(C)COC
* C=NC.COCC(=O)OC, barrier 257 ± 3 kJ/mol
* C=C(O)N(C)COC.C=O, barrier 296 ± 3 kJ/mol
* CO/C=C(\[O-])[NH+](C)COC, barrier 310 ± 3 kJ/mol
* C=O.COCC(=O)N(C)C, barrier 321 ± 3 kJ/mol
* COCC1(O)COCN1C, barrier 351 ± 3 kJ/mol
* C/N=C(\COC)OC.C=O, barrier 362 ± 3 kJ/mol
* C=NCOC.COCC=O, barrier 380 ± 3 kJ/mol
* C.COCC(=O)N(C)C=O, barrier 381 ± 9 kJ/mol
* C.COCN(C)C(=O)C=O, barrier 381 ± 9 kJ/mol
* COC(C)N(C)C(=O)CO, barrier 426 ± 9 kJ/mol